Computed barriers for different R in [R]C=C=C with imidazole ([4+2] cycloaddition) (gas phase, no zero-point energy; relative to separate molecules; lowest routes found; machine-learned potential, ±0.8 kcal/mol)

R = carboxymethyl: C=C=CCC(=O)O.c1c[nH]cn1 → C=C1[C@H](CC(=O)O)[C@H]2C=N[C@@H]1N2

barrier, reaction energy (kcal/mol)
- acetyl  16  -12
- mercapto  22  -15
- dihydroxyboryl  23  -12
- fluoro  25  -19
- carboxymethyl  27  -18